Isomers by computed energy, kcal/mol (gas phase, no zero-point energy; best shapes found; from a machine-learned potential, ±0.6 kcal/mol)

isomer,energy
C[C@H]1C[C@@H]2P[C@@]1(C)CS2,0.0
C[C@H]1C=CSC[C@]1(C)P,14.9
C/C(=C/C=S)C(C)(C)P,32.7

---

isomer,energy
CC(O)(CC=S)OC=O,0.0
CC(O)(/C=C\S)OC=O,1.7
C[C@]1(O)C=CS[C@H](O)O1,4.0
CC(O)(O)/C=C\SC=O,6.1
CC(=O)/C=C\SC(O)O,8.1